Computed activation energies (electronic energies, gas phase; closed-shell steps only)

# C=NC(CC)B(C)CN
* C=NC(CC)[BH-](C)[NH+]=C, Ea = 49.2 ± 0.6 kcal/mol
* CCC1NCNCB1C, Ea = 49.4 ± 0.6 kcal/mol

# CC/C(C)=C\C#COC
* COC=C=CC1(C)CC1, Ea = 61.3 ± 2.0 kcal/mol
* C=C(C=C=COC)CC, Ea = 73.3 ± 0.4 kcal/mol  ([1,5] hydrogen shift)
* CCC(C)C=C=C1CO1, Ea = 81.1 ± 0.4 kcal/mol

# S[C@]12CCC[C@H](C1)O2
* OC1CCCC(=S)C1, Ea = 37.8 ± 0.6 kcal/mol
* C=C(S)CCCC=O, Ea = 47.4 ± 0.6 kcal/mol
* C=CCCCC(=O)S, Ea = 51.3 ± 0.6 kcal/mol
* CC1CCCC(=S)O1, Ea = 67.1 ± 0.6 kcal/mol
* CCCC1CC(=S)O1, Ea = 75.3 ± 0.6 kcal/mol

# C#C/C(O)=C\OCCN
* C=C1O/C1=C/OCCN, Ea = 73.8 ± 0.6 kcal/mol
* C=C1C(O)=COC1CN, Ea = 79.3 ± 2.1 kcal/mol

# C=C(C#C/C(Cl)=N\S)NN
* C=C1[C-]=C(/C(Cl)=N\S)[NH2+]N1, Ea = 27.5 ± 0.7 kcal/mol  (ring closure (ring of 5))

# O=P(O)(O)CC1CCC1
* O.O=P(=O)CC1CCC1, Ea = 49.1 ± 0.6 kcal/mol  (loss of water)
* OP(O)(O)=CC1CCC1, Ea = 67.4 ± 0.6 kcal/mol  ([1,3] hydrogen shift)
* CC1CCC1.O=P(=O)O, Ea = 68.0 ± 0.6 kcal/mol
* OP1(O)(O)CC12CCC2, Ea = 81.2 ± 0.7 kcal/mol
* C1=CCC1.C=P(O)(O)O, Ea = 86.2 ± 0.7 kcal/mol

# C/N=C1\C=COC1=S
* CN1C(=S)/C1=C\C=O, Ea = 52.7 ± 0.6 kcal/mol  ([1,5] shift of a group)
* C/N=C1/C(=S)C1C=O, Ea = 54.0 ± 0.6 kcal/mol  ([1,3] shift of a group)
* C=NC1=CCOC1=S, Ea = 92.7 ± 0.6 kcal/mol  ([1,5] hydrogen shift)

# C=COC(=O)C(Cl)/C=C\C
* C=C/C=C/C(=O)OC=C.Cl, Ea = 45.1 ± 0.7 kcal/mol  (loss of hydrogen chloride)
* C#C.C/C=C\C(Cl)C(=O)O, Ea = 60.5 ± 0.7 kcal/mol  (loss of acetylene)
* C/C=C\C(Cl)=C=O.CC=O, Ea = 62.4 ± 0.7 kcal/mol  (loss of acetaldehyde)
* C=C/C=C/Cl.C=COC=O, Ea = 68.0 ± 0.7 kcal/mol
* C=C/C=C\Cl.C=COC=O, Ea = 73.7 ± 0.7 kcal/mol

# C=C(O)C1=C(N)CN1
* C/C(O)=C1/NCC1=N, Ea = 26.7 ± 0.6 kcal/mol  ([1,5] hydrogen shift)
* C=C(N)C(=N)C(=C)O, Ea = 32.6 ± 0.6 kcal/mol  (ring opening)
* CC(=O)C1=C(N)CN1, Ea = 54.0 ± 0.6 kcal/mol  ([1,3] hydrogen shift)
* C=C=C1NCC1=N.O, Ea = 58.3 ± 0.6 kcal/mol  (loss of water)
* NC12CNC1=C(O)C2, Ea = 63.6 ± 0.6 kcal/mol  (ring closure (ring of 4))
* C=C(O)C(=C=N)NC, Ea = 97.3 ± 0.6 kcal/mol

# CC1(O)C/C1=C/N
* C=C([CH-][NH3+])C(C)=O, Ea = 27.2 ± 0.5 kcal/mol
* CC1=C(C=N)C1.O, Ea = 49.2 ± 0.5 kcal/mol  (loss of water)
* CC1=CC/1=C/N.O, Ea = 75.1 ± 0.5 kcal/mol  (loss of water)

# N[C@]12CC[C@H]1CCO2
* N=C1CCC1CCO, Ea = 53.1 ± 0.6 kcal/mol
* NC1=CCC1CCO, Ea = 67.0 ± 0.6 kcal/mol
* CCC1CCOC1=N, Ea = 69.0 ± 0.6 kcal/mol
* C=C.NC1=CCCO1, Ea = 70.0 ± 2.1 kcal/mol  (retro-[2+2] cycloaddition)
* C1=C2OCCC2C1.N, Ea = 77.8 ± 0.6 kcal/mol  (loss of ammonia)
* N=C1CCCCCO1, Ea = 83.4 ± 0.6 kcal/mol
* C=C[C@@H]1CC[C@]1(N)O, Ea = 85.1 ± 0.6 kcal/mol

# COC1CCCC(=C=S)N1
* COC1CCCC(C=S)=N1, Ea = 53.0 ± 2.1 kcal/mol  ([1,3] hydrogen shift)
* CO.S=C=C1CCCC=N1, Ea = 58.1 ± 0.7 kcal/mol  (loss of methanol)
* CO.S=C=C1CCC[C]N1, Ea = 62.1 ± 0.7 kcal/mol  (loss of methanol)
* CC(=S)C(=N)CCCC=O, Ea = 78.6 ± 0.7 kcal/mol
* CCCC(=C=S)/N=C/OC, Ea = 108.2 ± 0.7 kcal/mol